Calculated start, saddle point and product (gas phase, electronic energies; from a machine-learned potential, ±0.6 kcal/mol)

CC(=O)/C(C=O)=C(\C)Br → C=C(Br)/C(C=O)=C(/C)O ([1,5] hydrogen shift)

16
reactant, positions in Å
C -0.1 1.8 -1.2
C -0.2 0.4 -1.0
O 0.1 -0.4 -1.9
C -0.5 -0.1 0.3
C -1.7 0.5 1.0
O -2.4 1.3 0.5
C 0.2 -1.1 0.9
C 1.4 -1.8 0.3
Br -0.2 -1.8 2.6
H -1.1 2.2 -1.3
H 0.4 2.3 -0.4
H 0.4 2.0 -2.2
H -1.9 0.1 2.1
H 1.7 -1.4 -0.6
H 1.2 -2.8 0.2
H 2.2 -1.7 1.1

16
transition state, 27.6 kcal/mol above the reactant
C -0.3 1.8 -1.3
C 0.1 0.4 -0.8
O 1.1 -0.2 -1.4
C -0.4 -0.1 0.4
C -1.5 0.6 1.1
O -2.1 1.5 0.7
C 0.3 -1.2 1.0
C 1.1 -2.1 0.3
Br 0.4 -1.3 2.9
H -1.3 1.7 -1.7
H -0.3 2.5 -0.5
H 0.4 2.0 -2.1
H -1.8 0.1 2.1
H 1.4 -1.1 -0.6
H 0.6 -2.6 -0.6
H 1.8 -2.7 0.8

16
product, 5.8 kcal/mol relative to the reactant
C -0.3 1.8 -1.3
C 0.3 0.6 -0.6
O 1.4 0.2 -1.2
C -0.3 -0.1 0.4
C -1.6 0.4 1.0
O -2.2 1.4 0.7
C 0.3 -1.2 1.0
C 0.7 -2.4 0.4
Br 0.8 -1.0 2.9
H -1.3 1.6 -1.6
H -0.3 2.6 -0.6
H 0.4 2.0 -2.2
H -1.9 -0.2 1.9
H 1.8 -0.6 -0.7
H 0.4 -2.5 -0.6
H 1.2 -3.2 0.9

Bond lengths, start to saddle to product (Å; atoms in order): C8–H14 1.08, 1.35, 2.34; O3–H14 2.31, 1.26, 0.97


CC(=O)OC(=S)OCP → CC(=O)SC(=O)OCP ([1,3] shift of a group)

16
reactant, positions in Å
C -0.8 2.7 1.4
C 0.4 2.0 1.6
O 1.5 2.4 2.0
O 0.3 0.6 1.3
C 0.4 0.2 0.1
S 0.8 1.1 -1.2
O 0.3 -1.1 0.0
C 0.4 -1.8 -1.2
P 0.1 -3.6 -0.9
H -0.7 3.8 1.5
H -1.6 2.3 2.1
H -1.2 2.5 0.4
H 1.4 -1.7 -1.6
H -0.3 -1.4 -1.9
H -1.3 -3.6 -0.9
H 0.2 -4.0 -2.3

16
transition state, 14.4 kcal/mol above the reactant
C -0.7 2.8 1.2
C 0.5 2.1 1.3
O 1.5 2.3 1.9
O -0.0 0.3 1.6
C 0.2 -0.0 0.4
S 0.8 1.1 -0.7
O -0.0 -1.3 0.2
C 0.2 -1.8 -1.2
P 0.3 -3.6 -1.1
H -0.5 3.8 0.8
H -1.1 3.0 2.3
H -1.5 2.3 0.6
H 1.2 -1.4 -1.5
H -0.5 -1.4 -1.9
H -1.1 -3.8 -1.2
H 0.4 -3.8 -2.5

16
product, -4.1 kcal/mol relative to the reactant
C -0.7 2.8 1.4
C 0.4 2.5 0.4
O 1.1 3.4 -0.1
O -1.0 0.0 1.6
C -0.3 -0.3 0.7
S 0.7 0.9 -0.2
O -0.2 -1.5 0.3
C 0.5 -1.9 -0.9
P 0.2 -3.7 -1.2
H -0.7 3.9 1.5
H -0.4 2.3 2.4
H -1.6 2.4 1.1
H 1.6 -1.7 -0.7
H 0.2 -1.3 -1.8
H -1.0 -3.6 -1.8
H 0.9 -3.8 -2.4

Bond lengths, start to saddle to product (Å; atoms in order): C2–O4 1.43, 1.84, 3.12; C2–S6 2.94, 2.28, 1.82


CCC(=O)[C@@H]1N[C@H]1C=O → CCC(=O)/C=[NH+]/C=C\[O-] (ring opening)

18
reactant, positions in Å
C 0.3 2.5 1.6
C 0.1 1.0 1.2
C -0.6 0.8 -0.1
O -1.1 1.8 -0.7
C -0.7 -0.6 -0.6
N -0.4 -1.7 0.3
C 0.5 -1.4 -0.8
C 0.5 -2.3 -2.0
O -0.4 -3.1 -2.2
H -0.7 3.0 1.6
H 0.7 2.6 2.6
H 0.9 3.0 0.8
H 1.0 0.5 1.2
H -0.5 0.5 2.0
H -1.5 -0.7 -1.4
H -1.0 -2.5 -0.0
H 1.5 -1.0 -0.6
H 1.3 -2.2 -2.7

18
transition state, 36.4 kcal/mol above the reactant
C -0.4 -2.5 -1.8
C -0.2 -1.1 -1.3
C -0.8 -0.8 0.0
O -1.6 -1.7 0.6
C -0.6 0.5 0.7
N 0.2 1.4 0.1
C 1.1 1.6 1.2
C 1.1 2.8 1.9
O 0.4 3.7 1.6
H 0.0 -2.7 -2.8
H -1.4 -2.9 -1.8
H 0.2 -3.2 -1.1
H 0.8 -0.8 -1.3
H -0.7 -0.4 -2.0
H -1.1 0.6 1.6
H -0.1 2.3 -0.3
H 1.7 0.7 1.4
H 1.8 2.9 2.7

18
product, 0.1 kcal/mol relative to the reactant
C -1.1 -1.6 -2.3
C -0.5 -0.7 -1.3
C -0.7 -1.2 0.1
O -1.3 -2.3 0.3
C -0.2 -0.5 1.3
N 0.5 0.7 1.1
C 1.0 1.5 2.0
C 1.6 2.7 1.3
O 1.6 2.8 0.1
H -0.9 -1.2 -3.3
H -2.1 -1.8 -2.2
H -0.6 -2.6 -2.3
H 0.6 -0.5 -1.4
H -1.0 0.3 -1.3
H -0.3 -0.9 2.3
H 0.6 1.0 0.1
H 1.0 1.3 3.0
H 2.1 3.4 2.0

Bond lengths, start to saddle to product (Å; atoms in order): C5–C7 1.50, 2.08, 2.43